Calculated reactions, lowest barriers found (gas phase, no zero-point energy; reactants and products apart)

Start: BC.NCC1=CC(=O)C=CC1=O
1. CB[C@@H]1C(=O)C=CC(=O)[C@H]1CN; ΔE -28.6 ± 0.8 kcal/mol   barrier -0.5 ± 0.9 kcal/mol
2. CBC1CC(=O)C=C(CN)C1=O; ΔE -29.6 ± 0.8 kcal/mol   barrier 0.3 ± 0.9 kcal/mol

Start: C=C=C(C)OC#C[C@@H]1O[C@H]1N
1. C=C=C=C.N[C@@H]1O[C@H]1C=C=O; ΔE -9.2 ± 0.8 kcal/mol   barrier 36.5 ± 0.8 kcal/mol
2. C=C=C(C)OC#CCC(N)=O; ΔE -40.7 ± 0.8 kcal/mol   barrier 51.4 ± 2.1 kcal/mol
3. C=C=C(C)OC=C=CO[C]N; ΔE 3.2 ± 0.8 kcal/mol   barrier 59.9 ± 0.8 kcal/mol
4. C=C=C(C)OC#CC(O)C=N; ΔE -10.9 ± 0.8 kcal/mol   barrier 59.9 ± 0.8 kcal/mol

Start: NC(Br)C(=O)O
1. Br.N=CC(=O)O; ΔE 19.8 ± 0.5 kcal/mol   barrier 30.6 ± 0.4 kcal/mol
2. NC(O)C(=O)Br; ΔE 14.8 ± 0.4 kcal/mol   barrier 50.2 ± 0.4 kcal/mol
3. N=CBr.O[C]O; ΔE 67.0 ± 0.4 kcal/mol   barrier 73.5 ± 0.4 kcal/mol
4. NC(Br)=C(O)O; ΔE 22.7 ± 0.4 kcal/mol   barrier 76.7 ± 0.4 kcal/mol